Easiest calculated reactions found for C=C[N+](=O)[O-], by partner (electronic energies, gas phase; relative to the pair in contact; products in contact; ±0.5 kcal/mol)

- chloride → C=CCl.O=N[O-] (barrier 43.2 kcal/mol, reaction energy 15.2 kcal/mol)
- dihydrogen phosphate → C=COP(=O)(O)O.O=N[O-] (barrier 51.9 kcal/mol, reaction energy 23.7 kcal/mol)
- acetaldehyde enolate → O=CCCC=[N+]([O-])[O-] (barrier 2.8 kcal/mol, reaction energy -25.1 kcal/mol)
- azide ion → [N-]=[N+]=NCC=[N+]([O-])[O-] (barrier 3.9 kcal/mol, reaction energy 0.3 kcal/mol)
- bromide → C=CBr.O=N[O-] (barrier 45.5 kcal/mol, reaction energy 22.7 kcal/mol)
- nitronium → O=[N+]=CCO[N+](=O)[O-] (barrier 41.9 kcal/mol, reaction energy 6.8 kcal/mol)
- borohydride → B.CC=[N+]([O-])[O-] (barrier 8.8 kcal/mol, reaction energy 2.3 kcal/mol)
- hydroperoxide ion → [O-][N+]([O-])=CCOO (barrier 3.1 kcal/mol, reaction energy -23.5 kcal/mol)
- fluoride → [O-][N+]([O-])=CCF (barrier 5.2 kcal/mol, reaction energy -9.5 kcal/mol)
- nitrite → C=CON=O.O=N[O-] (barrier 41.8 kcal/mol, reaction energy 6.9 kcal/mol)